Loss of methanethiol, calculated (gas phase, no zero-point energy; products apart; closed-shell steps only; from a machine-learned potential, ±0.6 kcal/mol)

(barrier, reaction energy; kcal/mol)
CCN/C=C(/O)SC>>CCNC=C=O.CS  52.2  +24.8
CCCC(CC)SC>>CC/C=C/CC.CS  67.0  +22.2
CSC1CCOC1>>C1=COCC1.CS  69.1  +19.8
CCCC(CC)SC>>CC/C=C\CC.CS  73.7  +23.4
CS/C(C)=C\C(F)F>>C=C=CC(F)F.CS  86.9  +37.3
CS/C(C)=C/CC#N>>C=C=CCC#N.CS  87.3  +36.5
C/C=C/SC>>C#CC.CS  88.8  +36.0